Computed reactant, transition state and product (gas phase, electronic energies; from a machine-learned potential, ±0.6 kcal/mol)

N=C1COCN=C1Br → Br.[C-]#[N+]COCC#N (loss of hydrogen bromide)

Start (Å)
N -1.7 -1.4 -0.9
C -0.8 -0.6 -0.4
C 0.2 0.1 -1.3
O 1.5 0.2 -0.6
C 1.4 0.9 0.6
N 0.4 0.5 1.5
C -0.6 -0.2 1.1
Br -1.9 -0.9 2.3
H -2.3 -1.7 -0.1
H -0.1 1.1 -1.5
H 0.3 -0.4 -2.2
H 2.4 0.8 1.1
H 1.2 2.0 0.4

Saddle point (Å), 62.2 kcal/mol above the start
N -1.7 -1.5 -0.6
C -0.8 -0.6 -0.4
C 0.2 0.1 -1.3
O 1.5 0.2 -0.7
C 1.6 1.0 0.3
N 0.6 0.7 1.3
C -0.5 0.1 1.1
Br -2.6 -1.6 2.3
H -2.3 -1.7 0.7
H -0.2 1.1 -1.5
H 0.2 -0.4 -2.2
H 2.6 0.8 0.8
H 1.5 2.1 0.1

Product (Å), 27.9 kcal/mol from the start
N -1.5 -1.2 -0.0
C -0.7 -0.6 -0.6
C 0.3 0.1 -1.3
O 1.5 0.2 -0.7
C 1.7 1.2 0.2
N 0.9 1.2 1.3
C 0.1 1.1 2.3
Br -3.9 -3.4 1.5
H -2.9 -2.5 0.9
H -0.1 1.1 -1.5
H 0.5 -0.4 -2.3
H 2.7 1.2 0.5
H 1.5 2.2 -0.3

Bond lengths, start to saddle to product (Å; atoms in order): N1–H9 1.02, 1.44, 2.11; C2–C7 1.49, 1.73, 3.44; C7–Br8 1.91, 3.00, 6.09; Br8–H9 2.57, 1.56, 1.42


CC/C=C\SC(C)C → C=CC.CCCC=S (loss of propene)

Start (Å)
C -0.4 -1.4 -2.7
C -1.2 -1.6 -1.4
C -1.7 -0.4 -0.8
C -1.3 0.1 0.4
S -0.4 -0.7 1.6
C 1.0 0.5 1.8
C 1.8 0.7 0.6
C 0.5 1.8 2.4
H -0.1 -2.3 -3.2
H -1.0 -0.8 -3.4
H 0.5 -0.8 -2.5
H -2.0 -2.3 -1.6
H -0.5 -2.2 -0.7
H -2.3 0.2 -1.4
H -1.8 1.1 0.7
H 1.6 -0.0 2.6
H 2.2 -0.3 0.2
H 2.7 1.4 0.8
H 1.2 1.1 -0.2
H 1.3 2.4 2.7
H -0.1 1.6 3.3
H -0.1 2.3 1.7

Saddle point (Å), 48.9 kcal/mol above the start
C 0.0 -1.3 -2.6
C -0.7 -1.4 -1.3
C -1.2 -0.1 -0.7
C -1.8 0.1 0.6
S -1.1 -0.7 1.9
C 1.0 0.4 1.6
C 1.3 0.6 0.3
C 0.7 1.6 2.5
H 0.3 -2.3 -2.9
H -0.6 -0.8 -3.3
H 0.9 -0.7 -2.4
H -1.6 -2.0 -1.4
H -0.1 -1.9 -0.5
H -1.6 0.6 -1.5
H -2.3 1.0 0.7
H 1.4 -0.4 2.1
H 1.8 -0.2 -0.2
H 1.4 1.6 -0.1
H -0.0 0.4 -0.4
H 1.7 2.2 2.7
H 0.3 1.4 3.5
H 0.0 2.3 2.0

Product (Å), 20.5 kcal/mol from the start
C -0.4 -1.3 -2.3
C -0.9 -1.4 -0.9
C -1.5 -0.0 -0.4
C -2.0 0.0 1.0
S -2.0 -1.2 2.1
C 1.8 0.6 1.2
C 2.1 0.7 -0.1
C 1.1 1.7 2.0
H 0.1 -2.3 -2.6
H -1.1 -1.0 -3.0
H 0.4 -0.6 -2.4
H -1.7 -2.2 -0.8
H -0.1 -1.7 -0.2
H -2.3 0.2 -1.1
H -2.4 1.0 1.3
H 1.9 -0.3 1.7
H 2.6 -0.2 -0.6
H 2.0 1.6 -0.6
H -0.8 0.8 -0.5
H 1.8 2.0 2.8
H 0.2 1.4 2.4
H 1.0 2.6 1.4

Bond lengths, start to saddle to product (Å; atoms in order): S5–C6 1.83, 2.46, 4.21; C7–H19 1.09, 1.41, 2.93; C3–H19 3.29, 1.35, 1.10